Lowest calculated barriers found (electronic energies, gas phase)

reaction, barrier, reaction energy (kJ/mol)
CN/N=C(/C/N=C/N)OC>>CN/N=C(/CNC=N)OC,203 ± 3,1 ± 3
CN/N=C(/C/N=C/N)OC>>C[NH+](C)/N=C(\[O-])C/N=C/N,221 ± 9,-37 ± 3
CN/N=C(/C/N=C/N)OC>>CNN1[C@@H](OC)C=N[C@@H]1N,290 ± 3,26 ± 3